Computed reactions, easiest found (electronic energies, gas phase; reactants and products apart; machine-learned potential)

CC(C)(N)[SiH3].O=C=CC=O
1. CC(C)(N)[SiH2]C(C=O)C=O; Ea = 26.3 ± 0.7 kcal/mol, ΔE -27.1 ± 0.7 kcal/mol  (addition)
2. CC(C)(N)[SiH2]C(=O)/C=C\O; Ea = 30.4 ± 0.7 kcal/mol, ΔE -25.6 ± 0.7 kcal/mol  (addition)

---

C=C/C=C\C#N
1. N#CC1C=CC1; Ea = 49.4 ± 0.5 kcal/mol, ΔE 13.2 ± 0.4 kcal/mol  (ring closure (ring of 4))
2. C1=CC=CCN=1; Ea = 58.1 ± 0.4 kcal/mol, ΔE 48.2 ± 0.4 kcal/mol  (ring closure (ring of 6))
3. N=C1C=CC=C1; Ea = 97.9 ± 0.5 kcal/mol, ΔE 2.5 ± 0.4 kcal/mol
4. C1=CCC=CN=1; Ea = 121.5 ± 2.2 kcal/mol, ΔE 46.9 ± 0.4 kcal/mol

---

O=C1[C@@H](Cl)N[C@H]2C[C@@H]12
1. Cl.O=C1C=N[C@H]2C[C@@H]12; Ea = 25.3 ± 0.6 kcal/mol, ΔE 11.8 ± 0.6 kcal/mol  (loss of hydrogen chloride)
2. [O-]C1=CCC=[NH+]C1Cl; Ea = 35.0 ± 0.6 kcal/mol, ΔE 31.0 ± 0.6 kcal/mol  (ring opening)
3. O=C1[C@@H](Cl)[NH2+][C@H]2[CH-][C@@H]12; Ea = 75.6 ± 0.6 kcal/mol, ΔE 71.1 ± 0.6 kcal/mol  (hydrogen shift)
4. OC1=C(Cl)N[C@H]2C[C@@H]12; Ea = 78.9 ± 0.6 kcal/mol, ΔE 13.6 ± 0.6 kcal/mol  ([1,3] hydrogen shift)
5. [O-]C1=C(Cl)[NH+]=CCC1; Ea = 82.5 ± 0.6 kcal/mol, ΔE 7.2 ± 0.6 kcal/mol
6. O=C=CCC/N=C\Cl; Ea = 88.7 ± 0.6 kcal/mol, ΔE 7.8 ± 0.6 kcal/mol
7. O[C@]12[C@@H]3C[C@@H]3N1[C@@H]2Cl; Ea = 92.6 ± 0.6 kcal/mol, ΔE 43.1 ± 0.6 kcal/mol
8. O=CC(Cl)NC1C=C1; Ea = 96.9 ± 0.6 kcal/mol, ΔE 46.7 ± 0.6 kcal/mol

---

C=CCOC(=O)CCC(C)=O
1. C=CCOC1(O)CC=C(C)O1; Ea = 49.6 ± 0.4 kcal/mol, ΔE 19.6 ± 0.4 kcal/mol
2. C=CCOC1(O)CCC(=C)O1; Ea = 55.3 ± 0.4 kcal/mol, ΔE 21.4 ± 0.4 kcal/mol
3. C=C=C.CC(=O)CCC(=O)O; Ea = 66.7 ± 0.5 kcal/mol, ΔE 24.8 ± 0.5 kcal/mol
4. C=CCOC(=O)CCC(=C)O; Ea = 70.5 ± 0.5 kcal/mol, ΔE 12.9 ± 0.4 kcal/mol  ([1,3] hydrogen shift)
5. C=CCOC(=O)C/C=C(/C)O; Ea = 72.2 ± 0.4 kcal/mol, ΔE 8.8 ± 0.4 kcal/mol  ([1,3] hydrogen shift)
6. C=CCOC1(O)CCC(=O)C1; Ea = 80.3 ± 0.4 kcal/mol, ΔE 11.7 ± 0.4 kcal/mol

---

C=C([C@@H]1OC1=N)[C@](C)(N)F
1. C=C(C=O)C(C)(N)F.[C-]#[NH+]; Ea = 36.0 ± 0.7 kcal/mol, ΔE 4.3 ± 0.7 kcal/mol  (retro-[2+1] cycloaddition)
2. C=C(C(C)=N)C1OC1=N.F; Ea = 40.7 ± 0.7 kcal/mol, ΔE 13.2 ± 0.7 kcal/mol  (loss of hydrogen fluoride)

---

C=CC(OC(C)=O)C(=C)C
1. C=C(C)/C=C/COC(C)=O; Ea = 40.3 ± 0.4 kcal/mol, ΔE -4.3 ± 0.4 kcal/mol  ([3,3] sigmatropic shift)
2. C=C/C=C(\C)COC(C)=O; Ea = 41.9 ± 0.4 kcal/mol, ΔE -3.8 ± 0.4 kcal/mol  ([3,3] sigmatropic shift)
3. CC(=O)O[C@@H]1[C@@H]2CC[C@]12C; Ea = 55.8 ± 0.4 kcal/mol, ΔE 10.3 ± 0.4 kcal/mol
4. C=C[C@@]1(OC(C)=O)C[C@H]1C; Ea = 70.2 ± 0.4 kcal/mol, ΔE 7.3 ± 0.4 kcal/mol
5. C=C1OCCC(C(=C)C)O1; Ea = 76.8 ± 0.4 kcal/mol, ΔE 17.3 ± 0.4 kcal/mol

---

C=CCC(C=C)OC(C)=O
1. C=CC/C=C/COC(C)=O; Ea = 43.6 ± 0.4 kcal/mol, ΔE 0.8 ± 0.4 kcal/mol  ([3,3] sigmatropic shift)
2. C=CCC/C=C/OC(C)=O; Ea = 45.9 ± 0.4 kcal/mol, ΔE 0.8 ± 0.4 kcal/mol  ([3,3] sigmatropic shift)
3. C=C/C=C/C=C.CC(=O)O; Ea = 49.1 ± 0.4 kcal/mol, ΔE 6.5 ± 0.4 kcal/mol  (loss of acetic acid)
4. C=CC1CCCOC(=C)O1; Ea = 68.3 ± 0.5 kcal/mol, ΔE 17.9 ± 0.4 kcal/mol
5. CC(=O)OC1C=CCCC1; Ea = 68.7 ± 0.4 kcal/mol, ΔE -23.2 ± 0.4 kcal/mol
6. C/C=C/OC(C)=O.C=C=C; Ea = 70.1 ± 0.4 kcal/mol, ΔE 34.4 ± 0.4 kcal/mol
7. C=C=COC(C)=O.C=CC; Ea = 73.9 ± 0.4 kcal/mol, ΔE 39.0 ± 0.4 kcal/mol  (loss of propene)
8. C=C=O.C=CCC(O)C=C; Ea = 76.2 ± 0.4 kcal/mol, ΔE 39.2 ± 0.4 kcal/mol  (loss of ketene)
9. C=CCC1CCOC(=C)O1; Ea = 76.9 ± 0.4 kcal/mol, ΔE 17.2 ± 0.4 kcal/mol
10. C=C=CCC=C.CC(=O)O; Ea = 79.4 ± 0.4 kcal/mol, ΔE 26.5 ± 0.4 kcal/mol  (loss of acetic acid)

---

O=CCC(S)(S)Cl
1. Cl.O=CCC(=S)S; Ea = 27.1 ± 0.5 kcal/mol, ΔE 4.2 ± 0.5 kcal/mol  (loss of hydrogen chloride)
2. C=C(S)S.O=CCl; Ea = 40.2 ± 0.5 kcal/mol, ΔE 12.2 ± 0.5 kcal/mol
3. O[C@@H]1C[C@@](S)(Cl)S1; Ea = 41.8 ± 0.6 kcal/mol, ΔE 0.5 ± 0.5 kcal/mol
4. O=CCC(=S)Cl.S; Ea = 42.7 ± 0.5 kcal/mol, ΔE 11.9 ± 0.5 kcal/mol  (loss of hydrogen sulfide)
5. C=C(S)Cl.O=CS; Ea = 58.5 ± 0.5 kcal/mol, ΔE 14.7 ± 0.5 kcal/mol
6. O=C/C=C(\S)Cl.S; Ea = 61.2 ± 0.5 kcal/mol, ΔE 10.4 ± 0.5 kcal/mol  (loss of hydrogen sulfide)